Calculated relative energies of isomers, kcal/mol (gas phase, no zero-point energy; best shapes found; machine-learned potential, ±0.7 kcal/mol)

isomer,energy
CC#C[C@H]1C[C@@H](N)O[C@@H]1N,0
CC#C[C@@H](CC=N)[C@@H](N)O,8
CC#C[C@H](C=N)C[C@@H](N)O,8

isomer,energy
C[C@]1(C=O)[C@H]2C[C@@H](N)N21,0
C=C/C(C)=C\O/N=C\N,6
CC1=CONC1CC=N,10
CC1=CON2[C@H](N)C[C@H]12,13